Loss of hydrogen, calculated barrier and reaction energy (electronic energies, gas phase; products apart; closed-shell steps only; ±0.5 kcal/mol)

(barrier, reaction energy; kcal/mol)
- O=C1CCC(O)N1 → O=C1CCC(=O)N1.[H][H]: 83, 10
- CC=C=NCF → CC#C/N=C/F.[H][H]: 79, 39
- COC(CO)=C(O)O → CO/C(=C/O)C(=O)O.[H][H]: 60, 2
- NC1C=CCO1 → N=C1C=CCO1.[H][H]: 81, 18
- SC1=CC1Br → S=C1C=C1Br.[H][H]: 69, 31
- C=N/C(=C\CC)C(C)C → CC1=CC(C(C)C)=NC1.[H][H]: 94, 5
- C=CC1=NNCC(C)(S)O1 → C=CC1=NN[C@@H]2S[C@]2(C)O1.[H][H]: 68, 30
- NOC(O)O → NOC(=O)O.[H][H]: 73, 9
- [BH3-][NH+]=C → BN[CH].[H][H]: 59, 53
- [BH3-][NH+]=C → BN=C.[H][H]: 46, 7
- C=C([SiH3])N(C)CC → C=C1[SiH2]CCN1C.[H][H]: 77, 12
- CC[C@@H](CO)[C@@H](F)S → CCC(CO)C(F)=S.[H][H]: 86, 27